Calculated reaction path (gas phase, no zero-point energy; from a machine-learned potential, ±0.6 kcal/mol)

C=C1CN=CCCN1CC → C=C/C=N\C/C(C)=N/CC

24
reactant, positions in Å
C 0.360 2.163 -0.738
C 0.006 1.272 0.209
C 0.556 1.425 1.605
N 1.654 0.534 1.994
C 1.660 -0.697 1.684
C 0.639 -1.528 0.950
C -0.760 -0.925 0.898
N -0.889 0.229 0.027
C -1.432 -0.010 -1.295
C -0.497 -0.727 -2.266
H 1.002 2.985 -0.466
H 0.027 2.104 -1.762
H 0.943 2.437 1.693
H -0.243 1.331 2.344
H 2.540 -1.252 2.011
H 1.009 -1.725 -0.059
H 0.595 -2.497 1.454
H -1.465 -1.676 0.544
H -1.068 -0.663 1.912
H -1.730 0.954 -1.705
H -2.346 -0.593 -1.171
H -0.296 -1.745 -1.935
H -0.954 -0.785 -3.254
H 0.452 -0.200 -2.355

24
transition state, 59 kcal/mol above the reactant
C 0.896 1.303 -0.682
C -0.111 1.266 0.305
C 0.308 1.522 1.730
N 1.503 0.760 2.117
C 1.720 -0.416 1.613
C 0.866 -1.139 0.709
C -0.590 -0.937 0.910
N -1.102 0.343 0.164
C -1.621 0.060 -1.186
C -0.933 -0.999 -2.045
H 1.736 1.968 -0.515
H 0.605 1.198 -1.720
H 0.573 2.576 1.824
H -0.527 1.342 2.406
H 2.695 -0.842 1.844
H 1.202 0.076 -0.358
H 1.211 -2.083 0.311
H -1.187 -1.760 0.530
H -0.844 -0.768 1.951
H -1.646 1.011 -1.717
H -2.659 -0.245 -1.044
H -0.963 -1.980 -1.576
H -1.472 -1.074 -2.990
H 0.105 -0.768 -2.263

24
product, 8 kcal/mol relative to the reactant
C 0.939 1.990 -0.731
C 0.059 1.101 0.109
C 0.612 0.757 1.474
N 1.826 -0.030 1.313
C 1.824 -1.279 1.580
C 0.751 -2.169 2.067
C -0.524 -2.176 1.670
N -1.078 0.620 -0.202
C -1.645 0.912 -1.512
C -1.309 -0.212 -2.479
H 0.739 3.035 -0.491
H 0.790 1.849 -1.798
H 0.909 1.687 1.965
H -0.166 0.272 2.062
H 2.787 -1.773 1.457
H 1.980 1.785 -0.488
H 1.088 -2.928 2.765
H -1.207 -2.912 2.070
H -0.910 -1.471 0.944
H -1.310 1.872 -1.912
H -2.726 0.974 -1.385
H -1.656 -1.165 -2.083
H -1.780 -0.046 -3.447
H -0.231 -0.282 -2.625

Changing bonds at start, saddle and product (Å; atoms numbered as listed): C6-H16 1.09, 1.65, 4.87; C7-N8 1.45, 1.57, 3.41; C1-H16 4.00, 1.31, 1.09


CSC(O)(Cl)NO → CSC(=O)NO.Cl (loss of hydrogen chloride)

13
reactant, positions in Å
C 1.843 0.922 -0.128
S 0.497 0.770 -1.312
C -0.794 -0.062 -0.366
O -1.977 0.003 -1.037
Cl -1.039 0.847 1.292
N -0.468 -1.410 -0.126
O -1.367 -2.050 0.743
H 2.618 1.480 -0.650
H 1.524 1.476 0.749
H 2.250 -0.047 0.154
H -2.233 0.928 -1.104
H 0.463 -1.479 0.266
H -1.471 -1.453 1.501

13
transition state, 3 kcal/mol above the reactant
C 1.830 0.728 -0.176
S 0.512 0.750 -1.404
C -0.727 -0.168 -0.592
O -1.959 -0.050 -1.057
Cl -1.110 1.095 1.438
N -0.433 -1.332 -0.013
O -1.340 -1.802 0.913
H 2.506 1.531 -0.458
H 1.383 0.940 0.794
H 2.376 -0.212 -0.187
H -2.203 0.884 -1.014
H 0.524 -1.452 0.284
H -1.514 -0.989 1.454

13
product, -15 kcal/mol relative to the reactant
C 2.225 0.121 -0.893
S 0.699 0.696 -1.668
C -0.576 0.129 -0.585
O -1.733 0.382 -0.865
Cl -3.310 1.076 1.657
N -0.190 -0.488 0.572
O -1.152 -1.261 1.219
H 3.027 0.501 -1.521
H 2.341 0.534 0.106
H 2.286 -0.966 -0.881
H -2.820 0.787 0.482
H 0.700 -0.951 0.602
H -1.651 -0.633 1.758

Bond lengths, start to saddle to product (Å; atoms in order): C3-Cl5 1.91, 2.42, 3.66; O4-H11 0.96, 0.97, 1.78; Cl5-H11 2.68, 2.69, 1.30